Calculated start, saddle point and product (electronic energies, gas phase; from a machine-learned potential, ±2 kJ/mol)

C[C@H]1CC(=N)[C@@H](C)N1 → C=CNC(C)C(=C)N

Start (Å)
C -1.023 -0.370 1.721
C -1.216 0.437 0.447
C -0.129 1.507 0.289
C 0.973 0.736 -0.398
N 2.231 0.896 -0.346
C 0.327 -0.391 -1.188
C 1.045 -1.715 -0.995
N -1.080 -0.427 -0.744
H -1.158 0.259 2.600
H -0.020 -0.797 1.762
H -1.739 -1.189 1.757
H -2.215 0.871 0.447
H 0.198 1.962 1.222
H -0.475 2.296 -0.384
H 2.466 1.691 0.246
H 0.368 -0.126 -2.248
H 2.090 -1.616 -1.284
H 1.003 -2.022 0.049
H 0.571 -2.488 -1.596
H -1.674 -0.069 -1.478

Saddle point (Å), 284 kJ/mol above the start
C -0.663 -0.532 1.680
C -1.405 0.049 0.627
C 0.178 1.992 -0.159
C 0.810 0.781 -0.260
N 1.662 0.279 0.656
C 0.157 -0.275 -1.161
C 0.864 -1.614 -1.190
N -1.254 -0.394 -0.673
H -0.966 -0.229 2.674
H 0.556 -0.218 1.452
H -0.511 -1.604 1.577
H -2.210 0.744 0.824
H 0.484 2.705 0.596
H -0.505 2.336 -0.925
H 2.004 1.047 1.235
H 0.089 0.111 -2.178
H 1.874 -1.495 -1.577
H 0.943 -2.043 -0.196
H 0.312 -2.300 -1.830
H -1.876 0.100 -1.293

Product (Å), +81 kJ/mol from the start
C -1.102 -1.393 1.736
C -1.753 -0.548 0.920
C 1.427 1.974 -1.089
C 0.881 1.011 -0.332
N 1.198 0.805 1.009
C -0.076 0.004 -0.931
C 0.537 -1.390 -1.029
N -1.389 0.011 -0.287
H -1.620 -1.748 2.611
H 0.437 0.460 1.573
H -0.105 -1.760 1.561
H -2.757 -0.255 1.201
H 2.129 2.687 -0.681
H 1.193 2.037 -2.140
H 1.660 1.587 1.444
H -0.271 0.342 -1.949
H 1.309 -1.376 -1.797
H 1.006 -1.700 -0.101
H -0.224 -2.118 -1.306
H -1.937 0.815 -0.533

Bond lengths, start to saddle to product (Å; atoms in order): C1–H10 1.09, 1.28, 2.41; C2–C3 1.53, 2.63, 4.53; N5–H10 3.52, 1.45, 1.01